Easiest reactions found, calculated (electronic energies, gas phase; products apart; closed-shell steps only; machine-learned potential)

reaction, reaction energy, barrier (kJ/mol)
C/N=C(\CS(C)=O)OC>>C[N-]/C(=C\[S+](C)O)OC,104 ± 3,210 ± 3
C/N=C(\CS(C)=O)OC>>[CH2-][S+](O)C/C(=N\C)OC,118 ± 3,214 ± 3
C/N=C(\CS(C)=O)OC>>C[N-]/C(=C/[S+](C)O)OC,86 ± 3,215 ± 3
C[SiH2][C@@H](O)[C@](O)(Br)CO>>Br.C[SiH2]C(O)C(=O)CO,44 ± 3,134 ± 3
C[SiH2][C@@H](O)[C@](O)(Br)CO>>C=O.C[SiH2][C@@H](O)[C@H](O)Br,110 ± 3,410 ± 3
C=C1N=CB1SC>>C=C=N/C=B\SC,111 ± 2,172 ± 2
C=C1N=CB1SC>>C=NC(=C)B1CS1,-17 ± 2,207 ± 2
C=C1N=CB1SC>>[C-]#[N+]C(=C)BSC,-23 ± 2,288 ± 2
C/N=C(\CBr)OC>>CN(C)C(=O)CBr,-73 ± 2,230 ± 2
C/N=C(\CBr)OC>>Br.C=NC(=C)OC,105 ± 2,231 ± 2
ONCCC(P)/C=C/Cl>>ON1CC[C@@H](P)C[C@H]1Cl,-93 ± 3,220 ± 3
ONCCC(P)/C=C/Cl>>C=CNO.P/C=C/CCl,93 ± 3,252 ± 3
ONCCC(P)/C=C/Cl>>O[C@@H](Cl)[C@H]1NCC[C@@H]1P,-219 ± 3,258 ± 9
ONCCC(P)/C=C/Cl>>N=CCC(P)/C=C/Cl.O,-100 ± 3,259 ± 3
ONCCC(P)/C=C/Cl>>OCNCC(P)/C=C/Cl,-117 ± 3,362 ± 3
CO/C(C)=N/CC1CC1>>C=CCC(C)(N=C)OC,29 ± 3,288 ± 3
CO/C(C)=N/CC1CC1>>C=C(C)C/N=C(\C)OC,-36 ± 3,294 ± 9
CO/C(C)=N/CC1CC1>>C1=CC1.C=NC(C)OC,271 ± 3,345 ± 3
CC[N+]#CC(O)[BH2-]C(Cl)=C(C)C>>B[C@@]1(Cl)[C@H](O)/C(=N/CC)C1(C)C,-30 ± 4,121 ± 4
C#CC1=C(O)NCC1>>C=C=C1CCNC1=O,-85 ± 2,127 ± 3
C#CC1=C(O)NCC1>>C#CC1=C([O-])[NH2+]CC1,69 ± 2,199 ± 2
C#CC1=C(O)NCC1>>C=CC1=CCNC1=O,-160 ± 2,308 ± 2
C#CC1=C(O)NCC1>>C#CC1=C([OH2+])[N-]CC1,297 ± 2,334 ± 2
C#CC1=C(O)NCC1>>C=C=C1CCN=C1O,-41 ± 2,337 ± 2